[R]C1=CC(=O)OC1=O with acetic acid (addition): calculated barriers against R (electronic energies, gas phase; relative to separate molecules; lowest routes found)

R = 2-thienyl: CC(=O)O.O=C1C=C(c2cccs2)C(=O)O1 → CC(=O)O[C@H]1C(=O)OC(=O)[C@@H]1c1cccs1

| R | barrier (eV) | reaction energy (eV) |
|---|---|---|
| 4-chlorophenyl | 1.44 ± 0.05 | -0.19 ± 0.06 |
| methoxycarbonyl | 1.11 ± 0.03 | -0.51 ± 0.03 |
| fluoromethyl | 1.41 ± 0.04 | -0.45 ± 0.04 |
| aminomethyl | 1.60 ± 0.04 | -0.42 ± 0.04 |
| 2-thienyl | 1.53 ± 0.05 | -0.10 ± 0.05 |
| dihydroxyboryl | 1.49 ± 0.04 | -0.29 ± 0.04 |
| 2-oxopropyl | 1.49 ± 0.03 | -0.48 ± 0.03 |